Easiest reactions found, calculated (gas phase, no zero-point energy; relative to separate molecules; products apart, ions in contact; closed-shell steps only)

Reactant: CCCC(=O)F.S=C1C2=CC12Br
Product: CCC[C@@]1(F)OSC2=C3[C@H]1[C@]23Br
Barrier: 43.3 ± 0.8 kcal/mol
Reaction energy: +30.7 ± 0.8 kcal/mol

* * *

Reactant: ClC1OC12CC2
Product: O=C1CCC1Cl
Barrier: 38.4 ± 2.1 kcal/mol
Reaction energy: -37.5 ± 0.4 kcal/mol

Reactant: ClC1OC12CC2
Product: O=CC1(Cl)CC1
Barrier: 43.4 ± 0.4 kcal/mol
Reaction energy: -31.4 ± 0.4 kcal/mol

* * *

Reactant: CC(N)OC[SiH3]
Product: CC=N.OC[SiH3]
Barrier: 55.4 ± 0.4 kcal/mol
Reaction energy: +18.7 ± 0.4 kcal/mol

Reactant: CC(N)OC[SiH3]
Product: C[SiH2]OC(C)N
Barrier: 63.4 ± 0.5 kcal/mol
Reaction energy: -46.8 ± 0.4 kcal/mol

Reactant: CC(N)OC[SiH3]
Product: C=COC[SiH3].N
Barrier: 77.5 ± 0.4 kcal/mol
Reaction energy: +19.7 ± 0.4 kcal/mol

Reactant: CC(N)OC[SiH3]
Product: NC1C[SiH2]CO1.[H][H]
Barrier: 80.3 ± 0.4 kcal/mol
Reaction energy: +13.7 ± 0.4 kcal/mol

Reactant: CC(N)OC[SiH3]
Product: NCCOC[SiH3]
Barrier: 121.7 ± 0.5 kcal/mol
Reaction energy: +8.3 ± 0.4 kcal/mol

* * *

Reactant: C#C/C(=N\CF)OC
Product: C=C=C(/N=C/F)OC
Barrier: 42.8 ± 0.6 kcal/mol
Reaction energy: +7.0 ± 0.6 kcal/mol

Reactant: C#C/C(=N\CF)OC
Product: C=NC(=C=CF)OC
Barrier: 55.7 ± 0.6 kcal/mol
Reaction energy: +12.3 ± 0.6 kcal/mol

Reactant: C#C/C(=N\CF)OC
Product: C=C=C=NCF.C=O
Barrier: 61.3 ± 0.6 kcal/mol
Reaction energy: +28.5 ± 0.6 kcal/mol

* * *

Reactant: C=C=NOC#CCl
Product: C=C=NC(Cl)=C=O
Barrier: 2.9 ± 0.5 kcal/mol
Reaction energy: -72.5 ± 0.5 kcal/mol

* * *

Reactant: CC(CCCl)=C1C=CC(=[NH2+])C=C1
Product: C=CCl.CC=C1C=CC(=[NH2+])C=C1
Barrier: 53.1 ± 0.8 kcal/mol
Reaction energy: +23.6 ± 0.8 kcal/mol

Reactant: CC(CCCl)=C1C=CC(=[NH2+])C=C1
Product: C/C(CCCl)=C1/C=CC(=N)C[CH+]1
Barrier: 87.2 ± 0.8 kcal/mol
Reaction energy: +53.0 ± 0.8 kcal/mol